Easiest reactions found, calculated (gas phase, electronic energies; products apart; closed-shell steps only; machine-learned potential)

COC(CCO)(CP(C)C)OC
1. CO.CO/C(=C\CO)CP(C)C; barrier 287 ± 4 kJ/mol, energy change 90 ± 4 kJ/mol  (loss of methanol)
2. C=O.COC(C)(CP(C)C)OC; barrier 407 ± 4 kJ/mol, energy change 79 ± 4 kJ/mol  (loss of formaldehyde)
COC(CCl)(CC(C)C)OC
1. CO.CO/C(=C\C(C)C)CCl; barrier 263 ± 3 kJ/mol, energy change 88 ± 3 kJ/mol  (loss of methanol)
2. C=CC.COC(C)(CCl)OC; barrier 404 ± 9 kJ/mol, energy change 94 ± 3 kJ/mol  (loss of propene)
COC(CCC(=O)O)(OC)B(O)O
1. COC(CC=C=O)(OC)B(O)O.O; barrier 333 ± 4 kJ/mol, energy change 160 ± 4 kJ/mol  (loss of water)
2. CCC(OC)(OC)B(O)O.O=C=O; barrier 358 ± 4 kJ/mol, energy change -5 ± 4 kJ/mol  (loss of carbon dioxide)
C=CC(C)(OC)OC
1. C/C=C(/C)OC.C=O; barrier 197 ± 1 kJ/mol, energy change 59 ± 1 kJ/mol  (loss of formaldehyde)
2. C=CC(=C)OC.CO; barrier 265 ± 1 kJ/mol, energy change 72 ± 1 kJ/mol  (loss of methanol)
3. COC/C=C(\C)OC; barrier 274 ± 1 kJ/mol, energy change 13 ± 1 kJ/mol  ([1,3] shift of a group)
4. C=C=C(C)OC.CO; barrier 309 ± 1 kJ/mol, energy change 136 ± 1 kJ/mol  (loss of methanol)
5. C=CC(C)=O.COC; barrier 324 ± 1 kJ/mol, energy change 29 ± 1 kJ/mol
6. COC1(C)CCCO1; barrier 405 ± 1 kJ/mol, energy change -95 ± 1 kJ/mol
7. C=CC(=O)OC.CC; barrier 478 ± 8 kJ/mol, energy change -64 ± 1 kJ/mol  (loss of ethane)
C=C(C)C(CNC(C)=O)(OC)OC
1. C.C=C(C)C(=O)CNC(C)=O.C=O; barrier 380 ± 4 kJ/mol, energy change 40 ± 4 kJ/mol
COC(C=O)(CP(C)C)OC
1. C=O.CO/C(=C\O)CP(C)C; barrier 236 ± 3 kJ/mol, energy change 75 ± 3 kJ/mol  (loss of formaldehyde)
2. CO.CO/C(C=O)=C/P(C)C; barrier 267 ± 3 kJ/mol, energy change 73 ± 3 kJ/mol  (loss of methanol)
3. COC.CP(C)CC(=O)C=O; barrier 296 ± 3 kJ/mol, energy change 36 ± 3 kJ/mol
4. COC12COP(C)(C)(CO1)C2; barrier 297 ± 3 kJ/mol, energy change 18 ± 3 kJ/mol
5. COC1(OC)CP(C)CC1O; barrier 317 ± 3 kJ/mol, energy change -49 ± 3 kJ/mol
6. CO.CO[C]CP(C)C.[C-]#[O+]; barrier 325 ± 3 kJ/mol, energy change 244 ± 3 kJ/mol
C#CCCC(OC)(OC)N(C)C
1. C#C.C=CC(OC)(OC)N(C)C; barrier 476 ± 4 kJ/mol, energy change 114 ± 4 kJ/mol  (loss of acetylene)
COC(CCc1ccccc1)OC
1. C=C(OC)OC.C=C1C=CC=CC1; barrier 344 ± 2 kJ/mol, energy change 228 ± 2 kJ/mol
2. COC1(OC)CC[C@@H]2C=CC=C[C@H]21; barrier 510 ± 2 kJ/mol, energy change 88 ± 2 kJ/mol
C=CCCC(OC)(OC)c1cccs1
1. C=CCCC(C#CCC=S)(OC)OC; barrier 379 ± 4 kJ/mol, energy change 227 ± 4 kJ/mol
COC(CO)(OC)C(F)F
1. CO.CO/C(=C\O)C(F)F; barrier 320 ± 3 kJ/mol, energy change 77 ± 3 kJ/mol  (loss of methanol)
2. COCC(O)(OC)C(F)F; barrier 355 ± 3 kJ/mol, energy change -7 ± 3 kJ/mol
3. COC(O)(CC(F)F)OC; barrier 379 ± 3 kJ/mol, energy change -62 ± 3 kJ/mol
4. COC1(OC)[C@H](F)[C@@H]1O.F; barrier 426 ± 3 kJ/mol, energy change 139 ± 3 kJ/mol  (loss of hydrogen fluoride)
5. C=O.COC(OC)C(F)F; barrier 443 ± 3 kJ/mol, energy change 90 ± 3 kJ/mol  (loss of formaldehyde)
COC(C)(CCO)OC
1. C=C(CCO)OC.CO; barrier 264 ± 2 kJ/mol, energy change 82 ± 2 kJ/mol  (loss of methanol)
2. CO.CO/C(C)=C/CO; barrier 265 ± 2 kJ/mol, energy change 80 ± 2 kJ/mol  (loss of methanol)
3. CO.CO/C(C)=C\CO; barrier 269 ± 2 kJ/mol, energy change 92 ± 2 kJ/mol  (loss of methanol)
4. C=CC(C)(OC)OC.O; barrier 302 ± 2 kJ/mol, energy change 49 ± 2 kJ/mol  (loss of water)
5. C.C=C(OC)OC.C=O; barrier 350 ± 2 kJ/mol, energy change 166 ± 2 kJ/mol
6. COCCC(C)(O)OC; barrier 363 ± 2 kJ/mol, energy change -27 ± 2 kJ/mol
7. C=O.COC(C)(C)OC; barrier 406 ± 2 kJ/mol, energy change 70 ± 2 kJ/mol  (loss of formaldehyde)
8. C=C(OC)OC.CCO; barrier 418 ± 2 kJ/mol, energy change 99 ± 2 kJ/mol  (loss of ethanol)
9. C.COC(=O)CCCO; barrier 437 ± 8 kJ/mol, energy change -81 ± 2 kJ/mol  (loss of methane)
10. CCOC(C)(O)CCO; barrier 458 ± 8 kJ/mol, energy change -73 ± 2 kJ/mol
COC(CBr)(OC)c1ccccc1
1. C=O.CO/C(CBr)=C1\C=CC=CC1; barrier 271 ± 4 kJ/mol, energy change 194 ± 4 kJ/mol  (loss of formaldehyde)
2. COC1(OC)C(Br)C12C=CCC=C2; barrier 375 ± 4 kJ/mol, energy change 184 ± 4 kJ/mol
3. CO[C@@]1(CBr)OC[C@H]2C=CCC=C21; barrier 421 ± 9 kJ/mol, energy change 67 ± 4 kJ/mol